Easiest computed reactions found for CC(=O)OC(=O)CC(C)C, by partner (gas phase, electronic energies; reactants and products apart; closed-shell steps only; machine-learned potential, ±3 kJ/mol)

barrier and reaction energy in kJ/mol
methylamine → CNC(C)(O)OC(=O)CC(C)C   116   -45
hydroxyborane → CC(C)CC(=O)OC(C)OBO   62   -208
acetic acid → CC(=O)OC(C)=O.CC(C)CC(=O)O   157   1
phosphine → CC(C)CC(=O)OC(C)(O)P   189   -33
hydrogen sulfide → CC(=O)S.CC(C)CC(=O)O   104   -20
nitrone → C=[N+]([O-])C(C)(OC)OC(=O)CC(C)C   355   22
hydrogen bromide → CC(C)CC(=O)OC(C)(O)Br   68   -13